Isomers, calculated energies in kcal/mol (gas phase, no zero-point energy; best shapes found; ±0.6 kcal/mol)

CC(=O)CC1C=CCC1=O  0.0
C=C/C=C(\C=O)CC(C)=O  17.8
CC(=O)CC1=COCC=C1  18.1
C/C=C\C(=C=O)CC(C)=O  22.9
CC(=O)CC1=CO[C@H]2C[C@@H]12  29.7
C=C=C/C(=C\O)CC(C)=O  39.4
C=C[C@H]1O[C@]2(C)CC1=CO2  79.5

C=CC(=C=CN)CCl  0.0
C=CC#CC(N)CCl  2.0
C=C/C=C1/NC1CCl  7.2
CC=C=C1[C@H](N)[C@H]1Cl  20.6
CC=C=C1NC1CCl  22.4
C=C=C=[C-]C([NH3+])CCl  63.9

C=C1CCC(O)C(Cl)=C1N  0.0
N=C1C(Cl)=CCCC1CO  0.0
NC1=C(Cl)CCC=C1CO  2.8
NC1=C(Cl)C=CCC1CO  4.4
NC1=C(CO)CCC=C1Cl  7.2
N[C@]12C(CO)=CC[C@H]1[C@@H]2Cl  21.8

CCC1=CC(C)/C1=N/C  0.0
C=NC1=C(CC)CC1C  0.4
C/C=C/C(=C=NC)CC  3.0
C/C=C\C(=C=NC)CC  3.2
CCC1=CC(C)=C1NC  36.4

CC(=O)/C(O)=C1\C=CCO1  0.0
C=C/C=C(\O)C(=O)C(C)=O  1.4
C/C=C\C(=O)C(=O)C(C)=O  4.9
C=C[C@H]1C(=O)[C@]1(O)C(C)=O  34.2

CC(C)C(=N)C(C)Cl  0.0
C/C(Cl)=C(\N)C(C)C  3.7
CC(C)[C@H]1N[C@@]1(C)Cl  15.2
C/C(Cl)=C(\[NH3+])[C-](C)C  71.4

CN1CCSC1=O  0.0
CSCCN=C=O  13.5
COC1=NCCS1  20.1
C/C=N\C(=S)OC  31.2

NC1(Cl)C=CCC1=O  0.0
C/C=C/C(=N)C(=O)Cl  8.6
C=C/C=C(/N)C(=O)Cl  9.6
C=CCC(=N)C(=O)Cl  12.4
NC1=CC(CCl)C1=O  17.5
NC1=C(Cl)OCC=C1  19.1
NC(=C=O)/C=C\CCl  29.5
C=C=C/C(N)=C(\O)Cl  39.3

O/C=C1/C=CC1C=S  0.0
S=CO/C=C1\C=CC1  1.3
C1=C2CO[C@@H]3S[C@H]1[C@H]23  9.0
S[C@H]1OC=C2C=C[C@H]21  11.2
O=C[C@]12C=C[C@H]1[C@H]2S  11.7
SC1C=CC=C=CO1  16.4

C=C/C=C(\S)C(=O)C(=O)O  0.0
C/C=C\C(=S)C(=O)C(=O)O  5.0
O=C(O)C(=O)C(=S)C1CC1  10.2